Reactions found by calculation (gas phase, electronic energies; relative to separate molecules)

reactant: C/C(=[CH:1]\C)[O:2][CH:3]1[CH2:4][P:5]1N
product: CC([CH:1](C)[CH2:4]/[CH:3]=[P:5]/N)=[O:2]
bonds: broken O2–C3, C4–P5; formed C1–C4
reaction energy: -23.8 ± 0.6 kcal/mol
barrier: 44.5 ± 0.7 kcal/mol

reactant: C/C=C(\C)O[CH:1]1[CH2:2][P:3]1N
product: C/C=C(\C)O/[C:1]([CH3:2])=[P:3]\N
bonds: broken C1–H4, C2–P3; formed C2–H4
reaction energy: -4.2 ± 0.6 kcal/mol
barrier: 70.4 ± 2.1 kcal/mol

reactant: CP(Br)/[N:4]=[CH:3]/C.O=c1oc([NH2:1])[n:2]o1
product: CP(Br)[NH:4][CH:3](C)[n:2]1oc(=O)oc1=[NH:1]
bonds: broken N1–H5; formed N2–C3, H5–N4
reaction energy: -12.5 ± 0.9 kcal/mol
barrier: 20.6 ± 0.9 kcal/mol

reactant: CP(Br)/[N:4]=C/[CH3:3].Nc1no[c:1](=[O:2])o1
product: CP(Br)[N:4](C=[CH2:3])[C:1]1([OH:2])ON=C(N)O1
bonds: broken C3–H5; formed C1–N4, O2–H5
reaction energy: +10.9 ± 0.9 kcal/mol
barrier: 41.6 ± 0.9 kcal/mol

reactant: CP(Br)/N=[CH:3]/C.Nc1no[c:1](=[O:2])o1
product: CP(Br)/N=[C:3](/C)[C:1]1([OH:2])ON=C(N)O1
bonds: broken C3–H4; formed C1–C3, O2–H4
reaction energy: +4.3 ± 0.9 kcal/mol
barrier: 80.0 ± 0.9 kcal/mol